Lowest calculated barriers found (gas phase, electronic energies; reactants and products apart; closed-shell steps only; from a machine-learned potential)

reactant: CCCC(C)CC(=O)CC
product: C=C(O)CC.C=CCCC
barrier: 62 ± 1 kcal/mol
reaction energy: 36 ± 1 kcal/mol

reactant: CCCC(C)CC(=O)CC
product: C/C=C/CC.C=C(O)CC
barrier: 63 ± 1 kcal/mol
reaction energy: 34 ± 1 kcal/mol

reactant: CCCC(C)CC(=O)CC
product: CC=C=O.CCCC(C)C
barrier: 97 ± 1 kcal/mol
reaction energy: 29 ± 1 kcal/mol

reactant: C=C1C(C)N1C.CN(CO)CO
product: C=C(N(C)[CH-]C)[N+](C)(CO)CO
barrier: 56 ± 1 kcal/mol
reaction energy: 49 ± 1 kcal/mol

reactant: C=C1C(C)N1C.CN(CO)CO
product: C[C@@H]1N(C)[C@@]1(C)CN(CO)CO
barrier: 66 ± 2 kcal/mol
reaction energy: -33 ± 1 kcal/mol

reactant: C=CC(=C)/C(Cl)=C\O
product: C=C/C(C)=C(\Cl)C=O
barrier: 22 ± 1 kcal/mol
reaction energy: -11 ± 1 kcal/mol

reactant: C=CC(=C)/C(Cl)=C\O
product: C=C1[C@@H](C)[C@@]1(Cl)C=O
barrier: 39 ± 1 kcal/mol
reaction energy: 11 ± 1 kcal/mol

reactant: C=CC(=C)/C(Cl)=C\O
product: CC1C/C1=C(\Cl)C=O
barrier: 42 ± 1 kcal/mol
reaction energy: 6 ± 1 kcal/mol

reactant: C=CC(=C)/C(Cl)=C\O
product: O/C=C(/Cl)C1=CCC1
barrier: 43 ± 1 kcal/mol
reaction energy: 5 ± 1 kcal/mol

reactant: C=CC(=C)/C(Cl)=C\O
product: C=CC1=C(Cl)C(O)C1
barrier: 48 ± 1 kcal/mol
reaction energy: 2 ± 1 kcal/mol

reactant: C=C[C@@H](OC)[C@@H](C)CCN
product: C/C=C\OC.C=CCCN
barrier: 60 ± 1 kcal/mol
reaction energy: 22 ± 1 kcal/mol

reactant: C=C[C@@H](OC)[C@@H](C)CCN
product: CO[C@@H]1CCNCC[C@@H]1C
barrier: 65 ± 1 kcal/mol
reaction energy: -10 ± 1 kcal/mol

reactant: C=C[C@@H](OC)[C@@H](C)CCN
product: C=C=CC(C)CCN.CO
barrier: 78 ± 1 kcal/mol
reaction energy: 27 ± 1 kcal/mol

reactant: C=C[C@@H](OC)[C@@H](C)CCN
product: CO[C@@H]1CC[C@H](N)C[C@@H]1C
barrier: 100 ± 1 kcal/mol
reaction energy: -25 ± 1 kcal/mol

reactant: C=C[C@@H](OC)[C@@H](C)CCN
product: CO[C@@H]1CCC[C@H]1CCN
barrier: 101 ± 1 kcal/mol
reaction energy: -16 ± 1 kcal/mol